Calculated reaction path (electronic energies, gas phase; from a machine-learned potential, ±0.6 kcal/mol)

C=C1[C@@](C)(F)CC[C@@]1(N)F → C=C1C(=N)CCC1(C)F.F (loss of hydrogen fluoride)

Reactant (Å):
C -2.006 -0.928 -0.307
C -0.858 -0.287 -0.124
C 0.125 0.089 -1.206
C 1.133 -1.007 -1.483
F -0.541 0.342 -2.404
C 0.751 1.369 -0.661
C 0.881 1.091 0.836
C -0.381 0.300 1.187
N -0.167 -0.679 2.189
F -1.359 1.239 1.606
H -2.301 -1.260 -1.292
H -2.694 -1.098 0.510
H 1.658 -1.285 -0.570
H 0.618 -1.887 -1.861
H 1.856 -0.666 -2.222
H 1.696 1.609 -1.144
H 0.050 2.186 -0.836
H 1.752 0.469 1.039
H 0.949 1.994 1.438
H 0.092 -0.246 3.065
H -0.996 -1.238 2.333

Transition state (Å), 39.9 kcal/mol above it:
C -1.864 -1.169 -0.259
C -0.719 -0.501 -0.109
C 0.159 0.023 -1.224
C 1.173 -1.001 -1.693
F -0.624 0.353 -2.322
C 0.788 1.268 -0.599
C 0.999 0.873 0.863
C -0.198 0.028 1.151
N -0.579 -0.322 2.348
F -1.107 1.938 1.960
H -2.219 -1.439 -1.243
H -2.494 -1.418 0.584
H 1.823 -1.306 -0.873
H 0.663 -1.884 -2.075
H 1.785 -0.571 -2.484
H 1.703 1.566 -1.105
H 0.061 2.077 -0.638
H 1.872 0.218 0.965
H 1.072 1.703 1.554
H -0.633 0.572 2.888
H -1.402 -0.903 2.409

Product (Å), at -1.3 kcal/mol:
C -1.922 -1.256 -0.446
C -0.832 -0.511 -0.271
C 0.091 -0.031 -1.367
C 1.189 -1.031 -1.666
F -0.619 0.169 -2.547
C 0.615 1.297 -0.822
C 0.750 1.057 0.685
C -0.360 0.084 1.002
N -0.776 -0.135 2.187
F 0.355 1.314 4.049
H -2.207 -1.597 -1.431
H -2.566 -1.517 0.383
H 1.782 -1.225 -0.773
H 0.753 -1.970 -2.000
H 1.842 -0.638 -2.444
H 1.544 1.601 -1.299
H -0.142 2.056 -1.017
H 1.701 0.579 0.926
H 0.678 1.955 1.294
H -0.103 0.746 3.440
H -1.512 -0.836 2.217

Changing bonds at start, saddle and product (Å; atoms numbered as listed): C8-F10 1.42, 2.27, 3.36; N9-H20 1.01, 1.05, 1.67; F10-H20 2.54, 1.72, 0.95


C#C[C@@H]1CN2C[C@@]12C → C#C/C=C(\C)CN=C

Reactant (Å):
C -0.058 3.034 -0.061
C 0.279 1.901 0.180
C 0.682 0.531 0.447
C 1.506 -0.118 -0.699
N 0.430 -1.107 -1.014
C 0.251 -1.863 0.240
C -0.377 -0.538 0.140
C -1.848 -0.313 0.071
H -0.350 4.034 -0.260
H 1.107 0.462 1.448
H 1.657 0.557 -1.536
H 2.450 -0.581 -0.412
H 1.117 -2.010 0.877
H -0.392 -2.722 0.125
H -2.074 0.604 -0.470
H -2.272 -0.236 1.072
H -2.321 -1.148 -0.442

Transition state (Å), 53.2 kcal/mol above it:
C -0.250 3.158 0.221
C 0.017 2.013 0.553
C 0.300 0.713 0.914
C 1.750 -0.474 -1.131
N 0.509 -1.051 -0.868
C 0.317 -1.774 0.391
C -0.308 -0.439 0.194
C -1.777 -0.339 -0.115
H -0.477 4.156 -0.059
H 0.977 0.535 1.737
H 1.755 0.556 -1.453
H 2.529 -1.143 -1.468
H 1.175 -1.832 1.048
H -0.299 -2.659 0.326
H -1.980 0.564 -0.691
H -2.360 -0.297 0.804
H -2.089 -1.202 -0.699

Product (Å), at -18.2 kcal/mol:
C -1.021 3.188 1.658
C -0.482 2.144 1.376
C 0.176 0.919 1.063
C 2.000 -1.566 -1.686
N 0.774 -1.411 -1.405
C 0.443 -1.289 0.009
C -0.334 -0.026 0.256
C -1.656 0.090 -0.429
H -1.499 4.103 1.904
H 1.144 0.761 1.523
H 2.294 -1.659 -2.725
H 2.783 -1.614 -0.924
H 1.334 -1.320 0.645
H -0.191 -2.144 0.260
H -2.115 1.059 -0.248
H -2.330 -0.691 -0.071
H -1.534 -0.060 -1.501

Changing bonds at start, saddle and product (Å; atoms numbered as listed): C3-C4 1.55, 2.77, 4.13; N5-C7 1.52, 1.47, 2.43


CC1CC/C(=N\N)C1 → CC1CC/C(=[NH+]\[NH-])C1 ([1,2] hydrogen shift)

Reactant (Å):
C 1.112 -0.676 1.743
C 0.467 0.628 1.293
C 1.062 1.124 -0.035
C 0.368 0.281 -1.114
C -0.942 -0.118 -0.473
N -1.850 -0.863 -0.968
N -1.601 -1.356 -2.247
C -1.010 0.421 0.931
H 0.662 -1.033 2.669
H 0.982 -1.457 0.993
H 2.181 -0.546 1.912
H 0.583 1.378 2.075
H 0.805 2.175 -0.175
H 2.147 1.043 -0.064
H 0.227 0.832 -2.047
H 0.931 -0.622 -1.365
H -2.484 -1.615 -2.657
H -1.127 -0.688 -2.846
H -1.543 -0.254 1.599
H -1.532 1.382 0.932

Transition state (Å), 67.6 kcal/mol above it:
C 1.036 -0.618 1.776
C 0.396 0.660 1.250
C 1.061 1.128 -0.055
C 0.429 0.263 -1.160
C -0.879 -0.165 -0.559
N -1.651 -1.051 -1.088
N -1.525 -1.580 -2.405
C -1.057 0.411 0.814
H 0.533 -0.964 2.678
H 0.974 -1.419 1.037
H 2.088 -0.459 2.011
H 0.452 1.435 2.015
H 0.819 2.176 -0.232
H 2.146 1.040 -0.022
H 0.296 0.813 -2.095
H 1.027 -0.621 -1.403
H -2.604 -1.154 -1.711
H -0.896 -0.963 -2.931
H -1.607 -0.256 1.475
H -1.598 1.361 0.762

Product (Å), at 22.9 kcal/mol:
C 0.976 -0.590 1.754
C 0.332 0.676 1.205
C 1.039 1.160 -0.072
C 0.484 0.267 -1.194
C -0.853 -0.129 -0.668
N -1.640 -0.963 -1.305
N -1.527 -1.554 -2.483
C -1.100 0.400 0.713
H 0.445 -0.949 2.635
H 0.963 -1.389 1.011
H 2.014 -0.409 2.033
H 0.341 1.449 1.974
H 0.768 2.198 -0.267
H 2.124 1.109 0.009
H 0.424 0.786 -2.156
H 1.104 -0.623 -1.360
H -2.494 -1.224 -0.831
H -0.653 -1.212 -2.883
H -1.638 -0.300 1.355
H -1.670 1.336 0.688

Changing bonds at start, saddle and product (Å; atoms numbered as listed): N7-H17 1.01, 1.35, 1.94; N6-H17 1.96, 1.14, 1.01